Computed reactions, easiest found (gas phase, electronic energies; reactants and products apart; machine-learned potential, ±2 kJ/mol)

reaction, barrier, reaction energy (kJ/mol)
CC(=O)CC(C)=C=O.F -> CC(=O)CC(C)C(=O)F | 109 | -140
CC(=O)CC(C)=C=O.F -> CC(=O)C/C(C)=C(\O)F | 165 | -56
CC(=O)CC(C)=C=O.F -> CC(=O)F.CC(C)=C=O | 253 | -16
CCCC=C=O.F -> CCCCC(=O)F | 122 | -137
CCCC=C=O.F -> CCC/C=C(\O)F | 167 | -35
CCCC=C=O.F -> CCCC(F)C=O | 285 | -49
CC(N)=C=O.F -> CC(N)C(=O)F | 119 | -148